Calculated start, saddle point and product (gas phase, no zero-point energy; ±0.6 kcal/mol)

CC(C)=C(S)/C(F)=C/O → CC1(C)C(S)=C(F)C1O (ring closure (ring of 4))

Reactant (Å):
C 1.41 -1.58 -1.19
C 0.42 -0.58 -0.67
C -0.97 -0.76 -1.21
C 0.77 0.42 0.16
S 2.48 0.71 0.56
C -0.18 1.36 0.75
F 0.06 2.67 0.52
C -1.20 1.02 1.54
O -2.04 1.95 2.07
H 0.97 -2.57 -1.19
H 2.33 -1.60 -0.59
H 1.69 -1.35 -2.22
H -1.62 0.08 -0.97
H -0.93 -0.88 -2.29
H -1.42 -1.67 -0.81
H 2.23 1.40 1.68
H -1.37 -0.03 1.76
H -2.69 1.50 2.62

Transition state (Å), 32 kcal/mol above it:
C 0.91 -1.69 -0.47
C 0.22 -0.36 -0.43
C -0.95 -0.23 -1.38
C 0.93 0.80 0.01
S 2.63 1.11 -0.27
C 0.06 1.45 0.85
F 0.06 2.74 1.20
C -0.90 0.51 1.28
O -2.19 0.89 1.44
H 0.19 -2.49 -0.29
H 1.71 -1.76 0.26
H 1.34 -1.88 -1.46
H -1.41 0.75 -1.32
H -0.60 -0.38 -2.41
H -1.70 -0.99 -1.18
H 2.88 1.75 0.87
H -0.59 -0.38 1.81
H -2.65 0.27 2.01

Product (Å), at 3 kcal/mol:
C 0.68 -1.62 -0.02
C 0.00 -0.27 -0.19
C -0.88 -0.21 -1.42
C 0.94 0.92 -0.02
S 2.37 1.33 -0.91
C 0.28 1.36 1.05
F 0.48 2.39 1.87
C -0.71 0.25 1.13
O -2.05 0.66 1.03
H -0.06 -2.42 0.00
H 1.26 -1.66 0.90
H 1.36 -1.82 -0.85
H -1.38 0.75 -1.49
H -0.28 -0.36 -2.32
H -1.64 -0.99 -1.39
H 2.76 2.32 -0.10
H -0.57 -0.43 1.97
H -2.62 -0.07 1.28

Bond lengths, start to saddle to product (Å; atoms in order): C2-C8 3.17, 2.22, 1.59